Calculated reaction energies (gas phase, electronic energies; reactants and products apart; closed-shell steps only; ±3 kJ/mol)

product, reaction energy (kJ/mol)

From C[C@@H]1CC=N[C@H](O)C1=S
CC(CC=N)C(=S)C=O	42
CC1C=CN=CC1=S.O	45  (loss of water)
C[C@@H]1C=CN2[C@H](O)[C@]12S	102
C=C/N=C\O.CC=C=S	165  (retro-[4+2] cycloaddition)
From C#CS/C(C)=N/ON=C=O
C#CSC(=C)N=O.N=C=O	-64  (loss of isocyanic acid)
From CPC#COC(O)C=S
CPC(=C=O)S/C=C\O	-159  ([3,3] sigmatropic shift)
CPC=C=O.O=CC=S	-75
From C=C(C#CC(C)N)CC
C=C.C=C=C=CC(C)N	156  (loss of ethylene)
CCC(C)=C=C=C(C)N	5  ([1,5] hydrogen shift)
C=CC#CC(=C)CC.N	59  (loss of ammonia)
C#CC(=C)CC.CC=N	89
C=C(/C=C1/NC1C)CC	24
From CC(O)PN.CC1(O)C=N1
C/C(O)=N\CP(N)C(C)O	-233
From C/C(=C1\[C@@H](Cl)N1N)[C@H](N)O
C/C(C=O)=C1\C(Cl)N1N.N	36  (loss of ammonia)
C=C(/C(CCl)=N\N)C(N)O	-125
C/C(C=N)=C1\C(Cl)N1N.O	48  (loss of water)
C/C(=C1\[C-](Cl)N1[NH3+])C(N)O	190  ([1,3] hydrogen shift)
C[C@H](C1=[N+]([NH-])[C@@H]1Cl)[C@H](N)O	64
From C=C(CCl)CSCO
C=C(CS)CCl.C=O	86  (loss of formaldehyde)
CC1(CCl)CSCO1	-47
ClCC1COCSC1	-37
OCSCC1(Cl)CC1	39
C=C(CO)CCl.C=S	124
From CN1CCNC=C1N
C[NH+]1CCNC=C1[NH-]	173  ([1,3] hydrogen shift)
C/N=C(\N)C=N.C=C	67  (retro-[4+2] cycloaddition)